Addition, calculated reaction energy and barrier (electronic energies, gas phase; relative to separate molecules; closed-shell steps only)

(reaction energy, barrier; kcal/mol)
BC.N#CC/C=C/[N+](=O)[O-]>>CBO/[N+]([O-])=C\CCC#N  -52.4 ± 0.7  9.2 ± 0.7
Br.C=C[N+](=O)[O-]>>[O-]/[N+](O)=C/CBr  -8.0 ± 0.5  13.2 ± 0.4
Br/C=C\C1C=C1.CCC(=S)CC>>C/C=C(/CC)S[C@@H]1C[C@H]1/C=C\Br  -46.7 ± 0.8  14.4 ± 0.9
OC(Br)N=S.S=CCC(S)Cl>>O[C@@H](Br)NSS[C@H](Cl)CC=S  -46.0 ± 2.1  17.4 ± 2.1
Cc1oc(=S)osoc1Br.N=C1C=C(O)O1>>CC1=C(Br)OSOC(S)(OC2=CC(=N)O2)O1  -11.5 ± 1.1  22.9 ± 1.2
CC#CCC#N.O=C=C1C2NN12>>C=C=C(CC#N)/C(O)=C1/C2NN12  -28.3 ± 0.8  24.6 ± 0.9
C=C(C)OC=N.PC=C=C1NN1>>CC(C)(OC=N)C(C=P)=C1NN1  -46.3 ± 0.8  30.1 ± 0.8
O=[N+]([O-])/C=C\C1CCC1.[SiH4]>>[O-]/[N+](=C/CC1CCC1)O[SiH3]  -41.1 ± 0.7  30.1 ± 0.7
CC#C/C=C\[N+](=O)[O-].CS>>CC#C/C=C\N(O)OSC  9.4 ± 0.7  31.6 ± 2.1
C#C/C=C/[N+](=O)[O-].[SiH4]>>C#CC/C=[N+](/[O-])O[SiH3]  -37.7 ± 0.6  32.8 ± 0.7
C1=NC=NNC1.N[C@@H]1C[C@H]1C=O>>N[C@@H]1C[C@H]1[C@@H](O)[C@@H]1N=CCN=N1  -6.8 ± 0.8  36.9 ± 0.9
O=[N+]([O-])/C=C/S.P>>ON(/C=C/S)OP  -7.7 ± 0.5  37.4 ± 2.1
O=[N+]([O-])/C=C/OC(F)(F)F.P>>[O-]/[N+](O)=C/C(P)OC(F)(F)F  -11.3 ± 0.8  37.6 ± 0.8
OC/N=C(/F)Br.PC(S)/C=C\Br>>OCN[C@@](F)(Br)S[C@H](P)/C=C\Br  -18.3 ± 0.8  39.6 ± 0.9
CC#C/C=C/[N+](=O)[O-].CN(C)C>>CC#CCC(CN(C)C)[N+](=O)[O-]  -25.3 ± 0.8  40.0 ± 0.9
C/C=C/[N+](=O)[O-].S>>C/C=C/[N+]([O-])(O)S  25.2 ± 0.5  40.5 ± 2.1
CO/C=C/[N+](=O)[O-].[SiH4]>>COC([SiH3])/C=[N+](/[O-])O  -7.1 ± 0.6  40.9 ± 0.6
C/C(=C/Br)NO.CPOC(=O)Cl>>CPOC(O)(Cl)ON/C(C)=C\Br  -1.8 ± 0.8  41.3 ± 0.8
BrC1=CCCN1.BrC1=NOCN1>>BrC1=NCC[C@@H]1N1OCN[C@H]1Br  -19.8 ± 0.8  43.5 ± 0.9
O=[N+]([O-])/C=C\C1CCC1.[SiH4]>>[O-]/[N+](O)=C/C([SiH3])C1CCC1  -18.6 ± 0.7  45.1 ± 0.7
C=C[N+](=O)[O-].Cl>>O=[N+]([O-])CCCl  -18.6 ± 0.4  46.7 ± 0.4
C=C[N+](=O)[O-].[SiH4]>>C=C[NH+]([O-])O[SiH3]  -15.8 ± 0.4  48.4 ± 0.5
O=[N+]([O-])/C=C/[SiH3].S>>O=[N+]([O-])C(S)C[SiH3]  -20.3 ± 0.5  49.5 ± 0.5
C=C[N+](=O)[O-].Cl>>CC(Cl)[N+](=O)[O-]  -17.6 ± 0.4  50.9 ± 0.4
O.O=[N+]([O-])/C=C\CO>>[O-][N+](O)(O)/C=C\CO  39.7 ± 0.6  54.4 ± 0.6